Isomers by computed energy, kcal/mol (gas phase, electronic energies; best shapes found; machine-learned potential)

C/N=C(/C)CC(C)N  0.0
C=C(CC(C)N)NC  0.4 ± 0.6
C=C(NC)C(N)CC  1.1 ± 0.6
CN[C@@H]1C[C@@H]1[C@H](C)N  16.4 ± 0.6
C=C([CH-]C(C)N)[NH2+]C  54.2 ± 0.6

C=C(/C=C\C)CC=O  0.0
C=C/C=C1\CCOC1  0.2 ± 0.3
C/C=C\C1=CCOC1  1.0 ± 0.3

CB1C[C@](N)([C@@H](C)F)C(=O)O1  0.0
CC(F)C12CC[BH-]([NH2+]1)OC2=O  1.4 ± 0.8
C[C@@H](F)[C@@]1(N)CCBOC1=O  13.3 ± 0.8
C[C@@H](F)[C@@]12CCBO[C@]1(O)N2  42.2 ± 0.8
BOC(=O)[C@](N)(C=C)[C@@H](C)F  45.0 ± 0.8
C[C@@H](F)[C@@]1([NH3+])[CH-]CBOC1=O  81.3 ± 0.8

CCC1(CC)N[SiH2]C1C  0.0
C=CC(CC)(CC)N[SiH3]  10.1 ± 0.6
CCC1(N[SiH3])[C@@H](C)[C@@H]1C  12.4 ± 0.6

CCC(=[OH+])OC(C)=O  0.0
C/C=C(\O)OC(C)=[OH+]  19.9 ± 0.3
C=C(O)OC(=[OH+])CC  22.5 ± 0.3

C=C(C#CC)CCl  0.0
CC#CC1(Cl)CC1  10.5 ± 0.5
C=C=C=C(Cl)CC  10.6 ± 0.5
CC(Cl)=C=C1CC1  19.4 ± 0.5